Loss of hydrogen bromide: 6 computed examples (gas phase, electronic energies; products apart; closed-shell steps only)

(barrier, reaction energy; kcal/mol)
CC(C)=CCCCBr>>Br.C=CCC=C(C)C  59.1 ± 0.6  22.8 ± 0.6
O=C(O)Br>>Br.O=C=O  25.8 ± 0.3  -13.5 ± 0.4
C=CC/C(Br)=N/O>>Br.C=CC=C=NO  62.5 ± 0.5  35.0 ± 0.5
S=C1CCC1(S)Br>>Br.S=C1CCC1=S  38.9 ± 0.5  16.0 ± 0.5
CO[C@@]1(Br)C[C@H](CF)CO1>>Br.COC1=CC(CF)CO1  23.8 ± 0.7  24.3 ± 0.7
CC[C@@H](O)[C@@](C)(F)Br>>Br.C=C(F)C(O)CC  53.1 ± 0.6  24.3 ± 0.6